Loss of hydrogen cyanide: 8 computed examples (gas phase, electronic energies; products apart; closed-shell steps only; from a machine-learned potential, ±0.6 kcal/mol)

(barrier, reaction energy; kcal/mol)
C=NO[C@@](C)(Cl)[C@H](C)O>>C#N.C[C@H](O)[C@@](C)(O)Cl  52.8  -27.6
C=NC1CNC(OC)=N1>>C#N.COC1N=CCN1  58.5  19.3
C=NO/C(C)=N/C(=C)C>>C#N.C=C(C)NC(C)=O  28.9  -44.3
C=NC/C(=C\O)OC>>C#N.C=C(CO)OC  49.8  2.9
CC[C@@H]1CNC[C@]1(C)C=N>>C#N.CC[C@@H]1CNC[C@H]1C  105.6  9.4
CC#CC(C#N)CC>>C#N.C=C=C=CCC  81.0  37.1
C=NC/C(C)=N\SSS>>C#N.C=C(C)NSSS  52.3  2.7
C=NP(C)/N=C(/O)CC>>C#N.CCC(O)/N=P/C  50.5  33.0